Isomers, calculated energies in kJ/mol (electronic energies, gas phase; best shapes found; from a machine-learned potential)

| isomer | energy |
|---|---|
| CCC1(F)CCC(=S)C1 | 0 |
| CCC(=S)/C=C(\F)CC | 68 ± 3 |
| CC/C(S)=C/C1(F)CC1 | 136 ± 3 |

---

| isomer | energy |
|---|---|
| CSCP1CCC(=O)C(C)N1 | 0 |
| CC1[NH+]=P(C)(C[S-])CCC1=O | 23 ± 3 |
| CSCP1CCC(O)=C(C)N1 | 27 ± 3 |
| CSCP1CC=C(O)C(C)N1 | 38 ± 3 |
| C=CC(=O)CCP(N)CSC | 53 ± 3 |
| CSCP1CC[C@@]2(O)[C@H](C)N12 | 84 ± 3 |
| C/C=N\P(CCC=O)CSC | 89 ± 3 |
| C=CP(CSC)NC(C)C=O | 105 ± 3 |

---

| isomer | energy |
|---|---|
| NC(=O)/N=C\CO | 0 |
| NC1(O)N=CCO1 | 25 ± 2 |
| C/C=N/OC(N)=O | 92 ± 2 |
| C/C=N\OC(N)=O | 97 ± 2 |
| C=CN(O)C(N)=O | 129 ± 2 |
| C=CN1OC1(N)O | 251 ± 2 |
| C=C[N-]OC(=[NH2+])O | 319 ± 2 |

---

| isomer | energy |
|---|---|
| O=CC(SCO)C(=O)F | 0 |
| O[C@@]1(F)OCS[C@]12CO2 | 77 ± 3 |
| O[C@@]1(F)OCS[C@@]12CO2 | 78 ± 3 |
| O=C(F)C1(SCO)CO1 | 83 ± 3 |
| O=C(F)/C(C[O-])=[S+]\CO | 265 ± 9 |